Computed activation energies (electronic energies, gas phase; relative to separate molecules; closed-shell steps only; machine-learned potential, ±3 kJ/mol)

reactant: CCC=C=O.[CH2-][S+](C)C
product: CC/C=C(\[O-])C[S+](C)C
barrier: -8 kJ/mol

reactant: CCC=C=O.[CH2-][S+](C)C
product: CCC#C[O-].C[S+](C)C
barrier: 57 kJ/mol

---

reactant: Cl[C@@H]1OBC[C@@H]2CCN21
product: ClC1=[N+]2CCC2C[BH2-]O1
barrier: 235 kJ/mol

reactant: Cl[C@@H]1OBC[C@@H]2CCN21
product: ClC1O[BH-]=CC2CC[NH+]21
barrier: 254 kJ/mol

reactant: Cl[C@@H]1OBC[C@@H]2CCN21
product: B1C=CN=CO1.C=C.Cl
barrier: 262 kJ/mol

reactant: Cl[C@@H]1OBC[C@@H]2CCN21
product: Cl/C=N/C1CBOCC1
barrier: 329 kJ/mol

---

reactant: CC(=O)N(N)C(C)O
product: C/C(O)=N\N.CC=O
barrier: 115 kJ/mol

reactant: CC(=O)N(N)C(C)O
product: CC(=O)NN.CC=O
barrier: 244 kJ/mol

reactant: CC(=O)N(N)C(C)O
product: C=C(O)N(N)C(C)O
barrier: 298 kJ/mol

reactant: CC(=O)N(N)C(C)O
product: C=CO.CC(=O)NN
barrier: 326 kJ/mol

reactant: CC(=O)N(N)C(C)O
product: C.CC(=O)N(N)C=O
barrier: 354 kJ/mol

---

reactant: NCC1(N)CN1O
product: C=NC(N)(O)CN
barrier: 158 kJ/mol

reactant: NCC1(N)CN1O
product: NC1(CNO)CN1
barrier: 213 kJ/mol

reactant: NCC1(N)CN1O
product: N=C(CN)CNO
barrier: 252 kJ/mol

reactant: NCC1(N)CN1O
product: NCC1(N)C=N1.O
barrier: 273 kJ/mol

---

reactant: CC1=C(CBr)CC1
product: C=C(C)C(=C)CBr
barrier: 157 kJ/mol

reactant: CC1=C(CBr)CC1
product: Br.C=C1CCC1=C
barrier: 166 kJ/mol

reactant: CC1=C(CBr)CC1
product: Br.C=C1CC=C1C
barrier: 193 kJ/mol

reactant: CC1=C(CBr)CC1
product: CCC(C)=C=CBr
barrier: 439 kJ/mol

---

reactant: CCCOC=N.CNC=N
product: CCCOC(N)N/C=N\C
barrier: 154 kJ/mol

reactant: CCCOC=N.CNC=N
product: CCCOC(N)/N=C\NC
barrier: 203 kJ/mol

---

reactant: C=NCCC/C(C)=N/S
product: C=NCCCC(=C)N=[SH2]
barrier: 248 kJ/mol

reactant: C=NCCC/C(C)=N/S
product: C=NCC/C=C(\C)NS
barrier: 276 kJ/mol

reactant: C=NCCC/C(C)=N/S
product: CC1CCCN=CN1S
barrier: 335 kJ/mol

---

reactant: C=C=C(C(=C)O)C(C)(C)Br
product: C=C1CC(O)=C1C(C)(C)Br
barrier: 124 kJ/mol

reactant: C=C=C(C(=C)O)C(C)(C)Br
product: C=CC1(C(C)(C)Br)CC1=O
barrier: 207 kJ/mol

reactant: C=C=C(C(=C)O)C(C)(C)Br
product: C=C=O.CC#CC(C)(C)Br
barrier: 218 kJ/mol

reactant: C=C=C(C(=C)O)C(C)(C)Br
product: C=C(C)Br.C=C(O)C#CC
barrier: 273 kJ/mol